Ring closure (ring of 4): 12 computed examples (electronic energies, gas phase; closed-shell steps only; machine-learned potential)

(reaction energy, barrier; kcal/mol)
C=NC1=C=CC(C(C)=O)CC1>>CC(=O)C1C=C2CN=C2CC1  -27 ± 1  16 ± 1
C=NC(C)=C=O>>CC1=NCC1=O  -9 ± 1  24 ± 1
C=CC(=S)C(C)(C)C#N>>CC(C)(C#N)C1=CCS1  0 ± 1  29 ± 1
C=C=CC(=N)C(=C)C>>C=C1C=C(C(=C)C)N1  2 ± 1  37 ± 1
C=N/C(C)=C(/C)C#N>>CC1=NCC1(C)C#N  3 ± 1  39 ± 1
C=C(BC)C(=C)C=O>>CBC1=C(C=O)CC1  6 ± 1  39 ± 1
C=N/C(=C\CC)C(=C)F>>C=NC1=C(F)CC1CC  8 ± 1  42 ± 1
C=C/C=C/C1(C)CO1>>C[C@]1([C@H]2C=CC2)CO1  12 ± 1  45 ± 1
O=NC1=CC(F)CO1>>F[C@H]1COC2=NO[C@@H]21  18 ± 2  45 ± 2
C=C(C)C(=O)PN>>CC1=C(PN)OC1  28 ± 1  56 ± 1
C#CC(CC)SCO>>CCC1[C-]=C[S+]1CO  59 ± 1  60 ± 1
C=C1C(=C=O)C1(C)O>>CC1(O)C2=C1C(=O)C2  42 ± 1  65 ± 1